Calculated reactions, lowest barriers found (gas phase, no zero-point energy; reactants and products apart; closed-shell steps only; machine-learned potential, ±0.6 kcal/mol)

product, reaction energy, barrier (kcal/mol)

Start: N=NC=O.OC1(OCl)CC1
O/C=N\N[C@@H]1C[C@]1(O)OCl	-23.3	48.1

---

Start: CSN(C=O)CO
C=O.CS/N=C/O	+31.2	32.1
C=S.O/C=N/CO	+31.6	48.4
C=O.CS/N=C\O	+30.4	56.9
C=S.O/C=N\CO	+31.4	61.0
C=O.CSNC=O	+20.9	62.6
C=NSC.O=CO	+16.8	68.9
C=S.O=CNCO	+17.7	75.2
C=NC=O.CSO	+37.2	82.5

---

Start: CC/C(C#N)=C(\O)CNC
C.C=C(C#N)C(=O)CNC	+20.4	72.1
C=C(O)/C(C#N)=C\C.CN	+25.9	85.5
CCC(=C=O)C#N.CNC	+29.3	94.0

---

Start: C#C/C(=C\C(O)Cl)CC
C#C/C(=C\C=O)CC.Cl	+7.6	26.2
C#CC(/C=C/O)=C/C.Cl	+15.2	44.6
C=C=C(/C=C(/O)Cl)CC	+1.1	52.5
C=C1OC(Cl)C=C1CC	-30.0	61.5
C=C.C=C=C=CC(O)Cl	+37.1	62.0
CCC1=C=COC(Cl)C1	+15.0	84.9